Computed reactions, easiest found (gas phase, electronic energies; relative to separate molecules; ±0.6 kcal/mol)

# C1CO1.c1cc[nH]c1

| product | barrier (kcal/mol) | reaction energy (kcal/mol) |
|---|---|---|
| OCCn1cccc1 | 53.1 | -35.0 |
| OCCC1C=CC=N1 | 55.8 | -26.9 |
| OCCc1cc[nH]c1 | 59.7 | -39.7 |
| C1=C[C@H]2N[C@@H]1CCO2 | 62.2 | -19.3 |
| C1=C[C@H]([C@@H]2CO2)NC1 | 66.8 | 1.6 |
| C1=C[C@H]([C@H]2CO2)NC1 | 67.0 | 1.7 |
| C1=C[C@@H]2COC[C@H]1N2 | 77.9 | -13.1 |